Calculated reactions (electronic energies, gas phase; ±0.6 kcal/mol)

# CN(C/C=C/N)C(N)O

| product | barrier (kcal/mol) | kind |
|---|---|---|
| CN(C=N)C/C=C/N.O | 41.1 | loss of water |
| CN(C=O)C/C=C/N.N | 42.4 | loss of ammonia |
| CNC/C=C/N.N=CO | 48.8 |  |
| C=CCN.C=NC(N)O | 57.6 |  |
| C/N=C(/N)O.C=CCN | 60.5 |  |